Computed activation energies (gas phase, electronic energies; relative to separate molecules; closed-shell steps only)

Reactions of C=C(C)OCC.N=CCSCO
1. CCOC(C)(C)OCSCC=N; activation energy 36.1 ± 0.8 kcal/mol
2. CCOC(C)CN/C=C\SCO; activation energy 51.7 ± 0.8 kcal/mol

Reactions of CCC1=CCCN1
1. CCC1=[NH+][CH-]CC1; activation energy 62.0 ± 0.5 kcal/mol
2. C=C[C-](CC)[NH+]=C; activation energy 71.7 ± 2.1 kcal/mol
3. C/C=C1/[CH-]CC[NH2+]1; activation energy 78.6 ± 0.5 kcal/mol

Reactions of C1=C2ONCC12.CC1([SiH3])C=C1
1. CC1=C[C@@H]1[C@@H]1[C@H]2CNO[C@@]12[SiH3]; activation energy 11.4 ± 0.8 kcal/mol

Reactions of CC1C=CC1=S
1. C/C=C/C=C=S; activation energy 28.2 ± 0.4 kcal/mol
2. C/C=C\C=C=S; activation energy 32.1 ± 0.4 kcal/mol
3. CC1=C[C@@H]2S[C@H]12; activation energy 66.1 ± 0.5 kcal/mol
4. CC1=CC=C1S; activation energy 81.0 ± 0.4 kcal/mol
5. S=C1C[C@@H]2C[C@H]12; activation energy 87.4 ± 0.4 kcal/mol

Reactions of C=C(C)/C=C1\CC1(N)[SiH3]
1. CC1=C/C(=C(\N)[SiH3])CC1; activation energy 30.6 ± 0.7 kcal/mol
2. CC1=C[C@@]2(C1)C[C@@]2(N)[SiH3]; activation energy 46.0 ± 0.6 kcal/mol
3. CC(C)=C[C@@]12C[C@]1(N)[SiH2]2; activation energy 55.0 ± 0.7 kcal/mol
4. C=C(C)/C=C(\C)C(=N)[SiH3]; activation energy 66.0 ± 0.6 kcal/mol
5. CC(C)=CC1=CC1(N)[SiH3]; activation energy 79.7 ± 0.6 kcal/mol

Reactions of C1C[C@@H]2C[C@@H]2N1.NP1C=NC1=O
1. C1=N[C@H]2C[C@H]2C1.NP1CNC1=O; activation energy 21.3 ± 0.8 kcal/mol

Reactions of C#CC1(C(C)=O)CS1
1. CC(=O)C=C=C1CS1; activation energy 66.9 ± 0.6 kcal/mol
2. C#CC1(C(=C)O)CS1; activation energy 70.8 ± 0.6 kcal/mol

Reactions of CCN(O)PO.N=C1NC1S
1. CCN(O)P(O)N[C@@H]1N[C@@H]1S; activation energy 37.0 ± 0.8 kcal/mol

Reactions of ClC1C=NO1.O=C1OC(Cl)S1
1. O[C@@]1(N2C=C(Cl)O2)O[C@H](Cl)S1; activation energy 48.5 ± 0.8 kcal/mol

Reactions of O=C1ON2CC12
1. O=C=CCN=O; activation energy 37.0 ± 0.6 kcal/mol
2. C1=NC1.O=C=O; activation energy 38.0 ± 2.1 kcal/mol
3. C1=CN1.O=C=O; activation energy 61.0 ± 0.5 kcal/mol
4. OC1=C2CN2O1; activation energy 93.3 ± 0.4 kcal/mol

Reactions of C=CC1CC(=O)N1C
1. C=NC(=O)C/C=C/C; activation energy 49.8 ± 0.6 kcal/mol
2. C=CC=C.CN=C=O; activation energy 52.1 ± 0.6 kcal/mol
3. C=C/C=[N+](/C)C(=C)[O-]; activation energy 57.1 ± 0.6 kcal/mol
4. C=C1OCC=CN1C; activation energy 66.8 ± 0.6 kcal/mol
5. C=CC1C=C(O)N1C; activation energy 88.4 ± 0.6 kcal/mol

Reactions of CC#CC(=C=C(C)OC)C=S
1. CO/C(C)=C1\C2=C=C(C)SC21; activation energy 50.1 ± 0.8 kcal/mol
2. C=C(/C=C(/C#CC)C=S)OC; activation energy 62.1 ± 0.8 kcal/mol
3. CC#CC(C#CC)=CSOC; activation energy 71.0 ± 2.1 kcal/mol